Calculated reaction path (gas phase, electronic energies; machine-learned potential, ±0.6 kcal/mol)

FC1=CC2=CN=CCC12 → F/C1=C/C/C=N\C=C=C1 (ring opening)

15
reactant, positions in Å
F 1.673 2.312 -1.083
C 0.682 1.684 -0.474
C -0.633 1.953 -0.339
C -0.813 0.659 0.322
C -1.684 -0.324 0.553
N -1.193 -1.607 0.912
C -0.020 -1.912 0.500
C 0.873 -0.991 -0.321
C 0.691 0.387 0.289
H -1.289 2.744 -0.659
H -2.758 -0.229 0.500
H 0.365 -2.885 0.787
H 0.515 -0.988 -1.355
H 1.900 -1.349 -0.312
H 1.167 0.462 1.267

15
transition state, 35.9 kcal/mol above the reactant
F 1.598 2.644 -0.347
C 0.717 1.641 -0.332
C -0.627 1.720 -0.669
C -1.080 0.666 0.082
C -1.751 -0.252 0.758
N -1.230 -1.549 0.975
C -0.093 -1.861 0.482
C 0.784 -0.971 -0.370
C 0.994 0.398 0.255
H -1.143 2.302 -1.415
H -2.702 -0.050 1.228
H 0.272 -2.856 0.711
H 0.305 -0.844 -1.342
H 1.747 -1.464 -0.521
H 1.688 0.391 1.093

15
product, 14.9 kcal/mol relative to the reactant
F 1.219 2.740 0.103
C 0.655 1.544 -0.139
C -0.677 1.536 -0.743
C -1.485 0.713 -0.108
C -1.848 -0.169 0.795
N -1.377 -1.506 0.856
C -0.199 -1.781 0.446
C 0.841 -0.948 -0.301
C 1.289 0.411 0.182
H -0.896 2.049 -1.669
H -2.553 0.089 1.572
H 0.087 -2.821 0.582
H 0.459 -0.846 -1.319
H 1.727 -1.579 -0.370
H 2.236 0.483 0.700

Bond lengths, start to saddle to product (Å; atoms in order): C4–C9 1.53, 2.10, 2.81